Computed reactant, transition state and product (electronic energies, gas phase; ±0.6 kcal/mol)

BN(N)C(=S)C1(Cl)CC1 → BN(N)/C(S)=C(\Cl)C=C

17
reactant, positions in Å
B -2.02 0.42 -0.14
N -1.19 -0.73 -0.11
N -1.83 -1.98 -0.35
C 0.19 -0.75 0.08
S 1.10 -2.09 -0.13
C 0.81 0.55 0.52
Cl 0.26 1.05 2.12
C 1.11 1.63 -0.48
C 2.23 0.87 0.18
H -3.17 0.25 -0.31
H -1.53 1.49 -0.02
H -1.35 -2.40 -1.14
H -1.59 -2.58 0.43
H 0.89 1.40 -1.52
H 0.91 2.64 -0.17
H 2.77 0.13 -0.40
H 2.79 1.37 0.95

17
transition state, 51.4 kcal/mol above the reactant
B -2.60 0.36 -0.26
N -1.58 -0.61 -0.33
N -1.93 -1.99 -0.36
C -0.22 -0.30 -0.50
S 0.63 -1.00 -1.81
C 0.45 0.58 0.33
Cl -0.25 1.17 1.79
C 1.80 1.04 -0.06
C 2.83 1.02 0.95
H -3.72 -0.01 -0.17
H -2.27 1.50 -0.34
H -1.65 -2.35 -1.27
H -1.35 -2.46 0.33
H 2.04 0.31 -0.91
H 1.74 2.00 -0.59
H 2.80 0.30 1.75
H 3.66 1.71 0.91

17
product, +1.1 kcal/mol relative to the reactant
B -2.59 0.38 -0.29
N -1.53 -0.53 -0.42
N -1.76 -1.93 -0.41
C -0.18 -0.13 -0.56
S 0.50 -0.51 -2.15
C 0.51 0.49 0.42
Cl -0.21 0.65 1.98
C 1.85 1.03 0.26
C 2.62 1.51 1.25
H -3.69 -0.05 -0.18
H -2.32 1.53 -0.32
H -1.36 -2.31 -1.26
H -1.23 -2.32 0.36
H 1.66 -1.02 -1.73
H 2.21 1.06 -0.76
H 2.29 1.51 2.27
H 3.60 1.91 1.03

Bond lengths, start to saddle to product (Å; atoms in order): C6-C9 1.49, 2.50, 2.48; C8-H14 1.08, 1.15, 2.87; S5-H14 3.76, 2.12, 1.34


COc1ccc(/C=C/[O-])cc1 → COc1ccc(/[C-]=C/O)cc1 ([1,3] hydrogen shift)

20
reactant, positions in Å
C -1.80 -1.69 1.35
C -2.29 -1.63 2.65
O -3.10 -2.41 3.21
C -0.89 -0.76 0.75
C -0.47 -0.94 -0.59
C 0.42 -0.08 -1.24
C 0.94 1.01 -0.56
O 1.83 1.93 -1.11
C 2.19 1.70 -2.44
C 0.56 1.23 0.76
C -0.32 0.37 1.39
H -2.15 -2.51 0.73
H -1.92 -0.77 3.26
H -0.86 -1.79 -1.14
H 0.69 -0.29 -2.27
H 1.32 1.72 -3.11
H 2.88 2.49 -2.72
H 2.69 0.73 -2.57
H 0.97 2.08 1.29
H -0.59 0.58 2.42

20
transition state, 61.5 kcal/mol above the reactant
C -1.76 -1.62 1.36
C -2.24 -1.56 2.62
O -3.08 -2.60 2.84
C -0.84 -0.71 0.72
C -0.44 -0.91 -0.61
C 0.45 -0.06 -1.28
C 0.98 1.04 -0.62
O 1.87 1.94 -1.18
C 2.23 1.70 -2.51
C 0.61 1.27 0.71
C -0.27 0.42 1.35
H -2.70 -2.75 1.63
H -2.07 -0.87 3.45
H -0.85 -1.76 -1.14
H 0.71 -0.28 -2.31
H 1.36 1.73 -3.17
H 2.91 2.50 -2.79
H 2.72 0.74 -2.63
H 1.03 2.13 1.22
H -0.53 0.63 2.38

20
product, +41.8 kcal/mol relative to the reactant
C -1.77 -1.75 1.16
C -2.19 -1.61 2.42
O -3.09 -2.52 2.99
C -0.83 -0.77 0.61
C -0.39 -0.90 -0.71
C 0.50 -0.02 -1.32
C 1.00 1.06 -0.60
O 1.88 2.00 -1.10
C 2.28 1.82 -2.43
C 0.59 1.24 0.72
C -0.30 0.35 1.30
H -3.22 -3.12 2.25
H -1.94 -0.85 3.17
H -0.78 -1.74 -1.28
H 0.80 -0.19 -2.35
H 1.43 1.86 -3.12
H 2.96 2.63 -2.66
H 2.80 0.87 -2.57
H 0.98 2.08 1.27
H -0.59 0.52 2.33

Bond lengths, start to saddle to product (Å; atoms in order): C1-H12 1.09, 1.50, 2.28; O3-H12 2.66, 1.27, 0.97


CSC1(O)C/C1=C(/C)Cl → CSC(=O)C/C=C(/C)Cl

18
reactant, positions in Å
C 1.22 -0.34 2.11
S -0.23 0.72 2.14
C -0.29 1.21 0.43
O 0.73 2.07 0.02
C -1.70 1.48 -0.10
C -0.92 0.33 -0.56
C -0.78 -0.70 -1.37
C 0.42 -1.58 -1.48
Cl -2.09 -1.13 -2.43
H 1.04 -1.24 1.52
H 2.08 0.20 1.72
H 1.42 -0.63 3.14
H 1.26 1.61 -0.64
H -1.78 2.33 -0.77
H -2.54 1.32 0.56
H 0.17 -2.60 -1.20
H 0.78 -1.60 -2.50
H 1.21 -1.22 -0.82

18
transition state, 42.4 kcal/mol above the reactant
C 1.14 0.56 2.94
S -0.47 0.64 2.15
C -0.08 1.22 0.61
O 1.10 1.77 0.43
C -1.09 1.20 -0.46
C -0.23 0.19 -1.18
C -0.74 -0.97 -1.60
C -0.00 -2.11 -2.20
Cl -2.52 -1.32 -1.56
H 1.76 -0.16 2.42
H 1.61 1.53 2.95
H 0.95 0.22 3.96
H 1.26 1.62 -0.53
H -1.13 2.16 -0.97
H -2.08 0.88 -0.12
H -0.18 -3.03 -1.63
H -0.34 -2.30 -3.22
H 1.06 -1.88 -2.21

18
product, -41.5 kcal/mol relative to the reactant
C 0.81 1.01 3.57
S -0.58 0.75 2.46
C 0.24 1.06 0.93
O 1.41 1.35 0.85
C -0.67 0.95 -0.28
C -0.08 0.01 -1.29
C -0.69 -1.01 -1.87
C -0.07 -1.93 -2.87
Cl -2.36 -1.39 -1.52
H 1.62 0.35 3.29
H 1.14 2.04 3.52
H 0.46 0.77 4.57
H 0.96 0.19 -1.55
H -0.74 1.95 -0.70
H -1.67 0.63 0.02
H -0.09 -2.96 -2.51
H -0.62 -1.90 -3.81
H 0.96 -1.64 -3.05

Bond lengths, start to saddle to product (Å; atoms in order): C3-C6 1.47, 2.07, 2.47; O4-H13 0.96, 0.99, 2.71; C6-H13 2.52, 2.16, 1.08